Loss of hydrogen fluoride: 10 computed examples (gas phase, no zero-point energy; products apart; closed-shell steps only; from a machine-learned potential)

reaction energy in kcal/mol
CC/C=C/F | C#CCC.F | 23.3 ± 0.4
O=C(NCF)NCCl | C=NC(=O)NCCl.F | 19.1 ± 0.6
O=C(NC(F)F)NC(F)(F)F | F.O=C(N=C(F)F)NC(F)F | 24.9 ± 0.8
C=C(N)C(O)C(=C)F | C=C=C(O)C(=C)N.F | 23.3 ± 0.6
CP(O)COC(C)(C)F | C=C(C)OCP(C)O.F | 21.2 ± 0.6
COC(C)N1C[SiH2]C(F)=C1N | COC(C)N1C[SiH]=CC1=N.F | 22.3 ± 0.8
CCC/C(O)=C/F | CCCC=C=O.F | 6.0 ± 0.5
CC#CNC(=O)NCF | C=NC(=O)NC#CC.F | 22.2 ± 0.6
CNC=C=C(C)CF | C=C(C)C#CNC.F | 12.6 ± 0.6
NC(=O)NC(F)F | F.NC(=O)/N=C/F | 18.9 ± 0.5